Calculated relative energies of isomers, kJ/mol (gas phase, no zero-point energy; best shapes found; from a machine-learned potential)

isomer,energy
CC(=S)C(Br)CCC=N,0
C[C@@H]1NS[C@@]2(C)[C@@H]1[C@@H]2Br,21 ± 3
C[C@]12SNCC[C@H]1[C@@H]2Br,36 ± 3
C=CNS/C(C)=C(\C)Br,51 ± 3
C/C=N/S[C@@]1(C)C[C@@H]1Br,68 ± 3
C=CNS[C@@]1(C)C[C@@H]1Br,95 ± 3
C=C/N=[SH]/C1(C)CC1Br,251 ± 3

isomer,energy
CCN1C(C)=CCC1F,0
CCN1C=C(C)CC1F,5 ± 3
C=C1CC(F)N(CC)C1,21 ± 3
CCN1[C@@H]2C[C@@H]2C[C@@H]1F,52 ± 3

isomer,energy
C[SiH2]N(C(N)=O)/C(C)=C(\C)Br,0
C[SiH2]N/C(CC(N)=O)=C(\C)Br,27 ± 3
C[SiH2]N(C(=N)O)/C(C)=C(\C)Br,68 ± 3
C[SiH2]N/C(CC(=N)O)=C(\C)Br,86 ± 3
C[SiH2]N1/C(=C(\C)Br)CC1(N)O,133 ± 3

isomer,energy
C=C1C[C@@H]2S[C@]2(C)O1,0
C=C1CSC=C(C)O1,5 ± 2
C=C1CC(C)(C=S)O1,90 ± 2
C=C=CS/C=C(/C)O,101 ± 2
C=C1[CH-][S+]=CC(C)O1,135 ± 2

isomer,energy
C=C/C=C(/F)C(F)=S,0
FC1=C(F)[C@@H]2C[C@@H]2S1,23 ± 2
CC=C=C(F)C(F)=S,62 ± 2
C#C/C(F)=C(/F)SC,118 ± 2
C=CC1=C(F)C1(F)S,161 ± 2
CC=C=C(F)[C]SF,196 ± 2

isomer,energy
C=C=C1C=C(N=O)C1,0
C#CC1=CC(N=O)C1,6 ± 2
C=C=C=CC(=C)N=O,7 ± 2
C=CC1=CC(N=O)=C1,58 ± 9
C=C=C1[C@@H]2/C(=N/O)[C@H]12,93 ± 2